[3+2] cycloaddition: 10 computed examples (gas phase, no zero-point energy; relative to separate molecules; from a machine-learned potential)

(reaction energy, barrier; kJ/mol)
C=[N+]=[N-].N#Cc1ccc(C=[N+]=[N-])cc1 → [N-]=[N+]=Cc1ccc(C2=NCN=N2)cc1: -116 ± 4, 101 ± 4
C#CCC=[N+]=[N-].c1c[nH]cn1 → C#CC[C@H]1N=N[C@H]2NC=CN12: -27 ± 3, 126 ± 3
N#CC=[N+]=[N-].O=P(O)(O)O → N#CC1N=NP(O)(O)(O)O1: 37 ± 3, 192 ± 3
C#CC=[N+]=[N-].C#[N+][O-] → [N-]=[N+]=Cc1cnoc1: -324 ± 2, 60 ± 3
C=[N+]=[N-].c1cc[nH]c1 → C1=C[C@H]2N=NC[C@H]2N1: -57 ± 2, 109 ± 2
C=CO.CS(=O)C=[N+]=[N-] → CS(=O)C1N=NCC1O: -150 ± 3, 67 ± 3
Nc1ccccc1.[N-]=[N+]=CC(F)(F)F → NC1=CC=C[C@H]2N=N[C@H](C(F)(F)F)[C@@H]12: -37 ± 4, 105 ± 4
C=[N+]=[N-].[N-]=[N+]=Cc1ccc(N)cc1 → [N-]=[N+]=CC1=CC=C(N)[C@H]2N=NC[C@@H]12: -40 ± 4, 95 ± 4
C#[N+][O-].C=[N+]=[N-] → C=[N+]1N=C[N-]O1: -50 ± 2, 82 ± 2
C=[N+]=[N-].Oc1ccccc1 → O[C@]12C=CC=C[C@H]1CN=N2: -20 ± 3, 118 ± 3